Loss of water: 15 computed examples (electronic energies, gas phase; products apart; closed-shell steps only)

(barrier, reaction energy; kJ/mol)
- CC(O)(O)C(=O)N=O → CC(=O)C(=O)N=O.O: 190 ± 9, 45 ± 9
- COC#CC(C)(O)P → COC#CC(C)=P.O: 211 ± 2, 21 ± 2
- C=NN(C#N)N(C)O → C=NN(C#N)N=C.O: 194 ± 3, -94 ± 2
- C=C(O)/C=C1/CCSS1 → C#C/C=C1/CCSS1.O: 351 ± 3, 122 ± 3
- CN(C)[C@H]([SiH2]O)[C@H](N)[C@H](N)O → CN(C)C([SiH2]O)/C(N)=C\N.O: 237 ± 3, 28 ± 3
- N[C@H]1N(O)[C@]1(Br)OCO → NC1=NC1(Br)OCO.O: 274 ± 3, -110 ± 3
- OC(C=C=CS)CCS → O.SC=C=C/C=C/CS: 292 ± 3, 40 ± 3
- CS/C(N)=C(\Cl)CCO → C=C/C(Cl)=C(\N)SC.O: 301 ± 3, 47 ± 3
- CN(O)C(O)[SiH3] → C=NC(O)[SiH3].O: 228 ± 2, -82 ± 2
- CCCC(F)CO → FC1CCCC1.O: 446 ± 9, -12 ± 2
- C/N=C1/[C@H](N)CO[C@]1(N)O → C/N=C1\C(=N)OCC1N.O: 211 ± 3, 37 ± 3
- C#C[C@H](OC)[C@H](O)NC → C#CC(/C=N/C)OC.O: 244 ± 3, 58 ± 3
- CC1=C(O)CC[SiH2]1 → CC1=C=CC[SiH2]1.O: 398 ± 2, 280 ± 2
- C[C@H](O)O[C@](C)(O)C=N → C=COC(C)(O)C=N.O: 305 ± 3, 89 ± 3
- CC(O)(O)[C@]1(C)CO[C@@]1(C)Cl → CC(=O)[C@]1(C)CO[C@@]1(C)Cl.O: 177 ± 3, 29 ± 3